Computed reactions, easiest found (electronic energies, gas phase; reactants and products apart; from a machine-learned potential)

Reactions of N#CN=C=CN

| product | barrier (kcal/mol) | reaction energy (kcal/mol) | kind |
|---|---|---|---|
| N#CC=N.[C-]#[NH+] | 42.8 ± 0.5 | +2.7 ± 0.4 |  |
| N#C/N=C\[C]N | 43.4 ± 0.4 | +11.9 ± 0.4 | [1,2] hydrogen shift |
| N#C/N=C/C=N | 45.2 ± 0.5 | -19.2 ± 0.4 | [1,3] hydrogen shift |
| N=C=N[C]C=N | 56.0 ± 0.5 | +38.4 ± 0.4 | [1,6] hydrogen shift |
| N=C=NC#CN | 75.2 ± 0.4 | +11.1 ± 0.4 | [1,5] hydrogen shift |

Reactions of OCC1N=C1F

| product | barrier (kcal/mol) | reaction energy (kcal/mol) | kind |
|---|---|---|---|
| OC/C=N\[C]F | 41.8 ± 0.4 | +12.6 ± 0.4 | ring opening |
| N#CC(F)CO | 45.5 ± 0.5 | -38.5 ± 0.4 |  |
| N=C(F)/C=C/O | 46.0 ± 2.1 | -41.6 ± 0.4 |  |
| C=CO.N#CF | 50.0 ± 0.4 | -0.9 ± 0.4 |  |
| C=O.FC1C=N1 | 56.9 ± 0.4 | +17.1 ± 0.4 | loss of formaldehyde |
| C=O.FC1=CN1 | 57.0 ± 0.4 | +59.5 ± 0.4 | loss of formaldehyde |
| F[C@]12N[C@H]1CO2 | 58.2 ± 0.5 | +2.7 ± 0.4 |  |

Reactions of C[C@H]1N[C@@H](O)[C@@H]1Cl

| product | barrier (kcal/mol) | reaction energy (kcal/mol) | kind |
|---|---|---|---|
| C[C@@H](N)[C@@H](Cl)C=O | 39.6 ± 0.5 | -9.4 ± 0.5 |  |
| C[C@H]1N=C[C@@H]1Cl.O | 61.7 ± 0.5 | +17.4 ± 0.5 | loss of water |
| C/C=C/Cl.N=CO | 63.9 ± 2.1 | +7.3 ± 0.5 | retro-[2+2] cycloaddition |
| C[C@H](Cl)[C@@H]1N[C@H]1O | 68.6 ± 0.5 | +7.2 ± 0.5 |  |
| CC1=CC(O)N1.Cl | 75.3 ± 0.5 | +22.6 ± 0.5 | loss of hydrogen chloride |

Reactions of C=C1CC1NO.FC1=CC(Br)S1

| product | barrier (kcal/mol) | reaction energy (kcal/mol) | kind |
|---|---|---|---|
| C[C@]1([C@@]2(F)C=C(Br)S2)C[C@@H]1NO | 36.3 ± 0.8 | -41.8 ± 0.8 | addition |